Isomers, calculated energies in kJ/mol (electronic energies, gas phase; best shapes found; ±3 kJ/mol)

N=CC(=O)C[NH2+]P[O-] < OC12CNOP1NC2 < N=CC1(O)CNOP1 < C=NOP/C(O)=C\N
0, 63, 116, 149

O=C(O)CC(=S)CO < CC1(O)OCC(=S)O1 < CC(=O)OC(=S)CO < C=C(O)OC(=S)CO
0, 8, 30, 107

NO[C@@H]1CCCS[C@H]1O < NOCCCCSC=O < NOC(C=O)CCCS
0, 34, 55

CN(C(O)(O)O)C(C)(C)C=O < CN(C(=O)O)C(C)(C)COO < CNC(C)(C)COOC(=O)O < CN1C(C)(C)COOC1(O)O < CN(C(=O)O)C(C)(C)C[OH+][O-]
0, 193, 213, 225, 342